Isomers, calculated energies in kcal/mol (gas phase, no zero-point energy; best shapes found; machine-learned potential)

| isomer | energy |
|---|---|
| C=NC1(C#N)OCC=C1O | 0.0 |
| C=NN=C=C1OCCC1=O | 35.0 ± 0.7 |
| C=NN=C=C1OCC=C1O | 46.4 ± 0.7 |
| C=N[NH+]=C=C1OCC=C1[O-] | 71.3 ± 0.8 |
| C=[N+]=NC#C/C(O)=C\C[O-] | 116.2 ± 2.1 |

---

| isomer | energy |
|---|---|
| N=CC(=O)C(Br)CS | 0.0 |
| N=C[C@@]1(O)SC[C@@H]1Br | 4.0 ± 0.6 |
| N/C=C(/O)C(Br)C=S | 11.9 ± 0.6 |

---

| isomer | energy |
|---|---|
| C=C1SC(=O)C(=C)C1=O | 0.0 |
| O=C=C1CCC(=S)C1=O | 10.7 ± 0.6 |
| O=C=C1CC=C([S-])C1=[OH+] | 20.0 ± 0.7 |
| O=C[C@@]12C[C@@H]1C(=S)C2=O | 40.2 ± 0.6 |
| O=C1C(C#[O+])=CCC1[S-] | 54.7 ± 2.1 |

---

| isomer | energy |
|---|---|
| BCC(=O)Cl | 0.0 |
| B/C=C(/O)Cl | 10.9 ± 0.3 |
| [OH+]=C=C[BH2-]Cl | 31.3 ± 0.4 |

---

| isomer | energy |
|---|---|
| NCC(=O)C1CCC1 | 0.0 |
| C=CC/C=C(\O)CN | 4.4 ± 0.6 |
| OC1(C2CCC2)CN1 | 20.6 ± 0.6 |

---

| isomer | energy |
|---|---|
| CC(N)(N)C1=CC1=S | 0.0 |
| CC(N)(N)C1=C=C1S | 27.6 ± 0.6 |
| C[C@@]1(N)N[C@@]12C=C2S | 29.6 ± 0.6 |
| NC1(N)CC12C=C2S | 30.7 ± 0.6 |
| CC(N)(N)C12C=C1S2 | 32.6 ± 0.6 |